Calculated reactions, lowest barriers found (electronic energies, gas phase; products apart; closed-shell steps only)

**O/C=C/C#CC[SiH2]O**

| product | barrier (kJ/mol) | reaction energy (kJ/mol) |
|---|---|---|
| C=C=C(/C=C/O)[SiH2]O | 179 ± 2 | 1 ± 2 |
| O=CCC#CC[SiH2]O | 262 ± 2 | -13 ± 2 |
| OCC=C=C1C[SiH]1O | 263 ± 2 | 91 ± 2 |
| OCC=C=C=C[SiH2]O | 327 ± 3 | 61 ± 2 |
| O=CC=C=CC[SiH2]O | 349 ± 2 | -27 ± 2 |

**O=N/C(SF)=C1/OCC1F**

| product | barrier (kJ/mol) | reaction energy (kJ/mol) |
|---|---|---|
| O/N=C(/SF)C1=C(F)CO1 | 126 ± 3 | -8 ± 3 |
| O=C1C(SF)=NOC1CF | 311 ± 3 | -177 ± 3 |

**F/C=C1\SC(Br)CNC1=S**

| product | barrier (kJ/mol) | reaction energy (kJ/mol) |
|---|---|---|
| F/C=C1\SC(Br)CN=C1S | 141 ± 3 | 40 ± 3 |
| Br.F/C=C1\SC=CNC1=S | 183 ± 3 | 51 ± 3 |
| FCC1=C([S-])[NH+]=CC(Br)S1 | 279 ± 3 | 93 ± 3 |
| FCC(=S)C(=S)N/C=C/Br | 290 ± 3 | 70 ± 3 |
| Br.[CH]S/C(=C\F)C(=S)N=C | 386 ± 3 | 395 ± 3 |

**O=C1CCC=CC1O**

| product | barrier (kJ/mol) | reaction energy (kJ/mol) |
|---|---|---|
| O.O=C1C=CC=CC1 | 276 ± 1 | 29 ± 1 |
| O=C/C=C\CC[C]O | 304 ± 1 | 282 ± 1 |
| OC1=CCC=CC1O | 306 ± 1 | 34 ± 1 |
| O=C1CCC[C@H]2O[C@@H]12 | 318 ± 1 | 52 ± 1 |
| C=C[C@H]1OC(=C)[C@@H]1O | 332 ± 1 | 174 ± 1 |
| O[C@H]1[C@@H]2C=CC[C@]12O | 335 ± 1 | 113 ± 1 |
| C=CCCC(=O)C=O | 384 ± 1 | 73 ± 1 |

**C=C[C@](CC)(C1CC1)[C@H](O)F**

| product | barrier (kJ/mol) | reaction energy (kJ/mol) |
|---|---|---|
| C=CC(C=O)(CC)C1CC1.F | 183 ± 3 | 42 ± 3 |
| CC[C@]1(C2CC2)CCO[C@@H]1F | 308 ± 3 | -50 ± 3 |

**C[C@H](OCO)[C@@H](Br)OO**

| product | barrier (kJ/mol) | reaction energy (kJ/mol) |
|---|---|---|
| C=O.C[C@H](O)[C@@H](Br)OO | 210 ± 3 | 76 ± 3 |